Isomers, calculated energies in eV (gas phase, electronic energies; best shapes found; ±0.03 eV)

O=C(/C=C/Cl)CBr  0.00
OC(/C=C/Cl)=C/Br  0.42
OC(=C=CCl)CBr  1.10
ClC1C=C(CBr)O1  1.11
O=C1[C@H](Br)[C@H]1CCl  1.16

C[Si](C)(C)/C=C/C(=O)CCC(=O)O  0.00
C[Si](C)(C)/C=C/C1(O)CCC(=O)O1  0.06
C[Si](C)(C)C1CC(=O)CCC(=O)O1  0.11
C[Si](C)(C)/C=C/C(=O)CC=C(O)O  1.14

C/N=C(\F)C(F)C(C)=S  0.00
CC(=S)C1N(C)C1(F)F  0.59
CC(=S)/C=C(\F)N(C)F  2.04
CC1=CC(F)(N(C)F)S1  2.19

COC(=O)CC(O)(C#N)CO  0.00
CO[C@]1(O)C[C@@](O)(C#N)CO1  0.51
CO[C@]1(O)C[C@](C#N)(CO)O1  1.17